Calculated reactions (electronic energies, gas phase; closed-shell steps only)

**CC1=C=CCNO1**

| product | barrier (kcal/mol) |
|---|---|
| C#CC(C)=O.C=N | 9.2 ± 0.5 |
| CC=C=CCN=O | 45.5 ± 0.5 |

* * *

**C=CC1=C(Cl)CCS1**

| product | barrier (kcal/mol) |
|---|---|
| C=CC(=S)/C(Cl)=C\C | 77.8 ± 0.6 |
| C=CC1(Cl)C=CCS1 | 79.1 ± 2.1 |
| ClC1=C=CCSCC1 | 81.0 ± 2.1 |
| C=CC(=S)C(Cl)C=C | 82.4 ± 0.7 |
| C/C=C1/SCC=C1Cl | 82.4 ± 0.6 |
| S=C1[C@@H]2CCC[C@]12Cl | 106.2 ± 0.6 |